Easiest reactions found, calculated (gas phase, no zero-point energy; products apart; closed-shell steps only; from a machine-learned potential, ±0.6 kcal/mol)

reaction, barrier, reaction energy (kcal/mol)
CC[Si@@H](O)[C@H](S)NC>>CC[Si@@H](O)[C@H]([S-])[NH2+]C  28.7  14.1
N/N=C(/O)NC(O)F>>O=CF.[NH-]/C(O)=N\[NH3+]  26.3  27.8
N/N=C(/O)NC(O)F>>NNC(=O)NC(O)F  31.1  -12.3
N/N=C(/O)NC(O)F>>F.N/N=C(/O)NC=O  35.7  4.0
N/N=C(/O)NC(O)F>>F.N/N=C(O)\N=C/O  50.0  11.5
N/N=C(/O)NC(O)F>>N/N=C(O)\N=C/F.O  62.5  23.4
CC(C)C1=CC/C(=C\N)O1>>CC(C)C(=O)/C=C\C=C\N  81.9  -7.1
C#CC(C(N)=O)C(=O)ON>>C#CC(C(=N)O)C(=O)ON  48.8  12.7
C#CC(C(N)=O)C(=O)ON>>C#C/C=C(\O)ON.N=C=O  49.4  32.8
C#CC(C(N)=O)C(=O)ON>>C=C=CC(=O)ON.N=C=O  53.9  10.6
C#CC(C(N)=O)C(=O)ON>>NOC(=O)c1ccoc1N  62.3  -26.6
COC/C=C/B(O)O>>C=CCB(O)O.C=O  50.1  7.5
CCC(Br)(CC)CCl>>Br.C/C=C(/CC)CCl  48.2  23.0
CCC(Br)(CC)CCl>>Br.CCC1(CCl)CC1  62.0  28.5
CCC(Br)(CC)CCl>>CCC(C)(CCl)CBr  76.0  2.8
CCC(Br)(CC)CCl>>CCC1(Br)CCC1.Cl  90.2  22.7